Lowest calculated barriers found (gas phase, no zero-point energy; relative to separate molecules; products apart, ions in contact; closed-shell steps only)

CBC(C)/C(N)=N/C
1. CB/C(C)=C(/N)NC; ΔE = -4.4 ± 0.6 kcal/mol, barrier 38.9 ± 0.6 kcal/mol  ([1,3] hydrogen shift)

---

NCCC(=O)COS(=O)(=O)O
1. NCCC1(O)COS(=O)(=O)O1; ΔE = 1.8 ± 0.8 kcal/mol, barrier 19.5 ± 0.8 kcal/mol
2. NCC/C(O)=C/OS(=O)(=O)O; ΔE = 13.2 ± 0.8 kcal/mol, barrier 34.5 ± 0.8 kcal/mol
3. C=C(O)COS(=O)(=O)O.C=N; ΔE = 36.6 ± 0.8 kcal/mol, barrier 48.9 ± 0.8 kcal/mol
4. COS(=O)(=O)O.O=C1CCN1; ΔE = 15.7 ± 0.8 kcal/mol, barrier 87.0 ± 0.8 kcal/mol

---

O=CP(Cl)#[N+][S-].OCCC1CN1
1. OCC[C@H]1CN1[C@@H](O)P(Cl)#[N+][S-]; ΔE = -18.2 ± 2.2 kcal/mol, barrier 21.7 ± 2.2 kcal/mol  (addition)
2. O[C@H](OCC[C@H]1CN1)P(Cl)#[N+][S-]; ΔE = -12.4 ± 2.2 kcal/mol, barrier 32.1 ± 2.2 kcal/mol  (addition)
3. [O-]/C=P(/Cl)=N/S[C@H](CO)[C@@H]1C[NH2+]1; ΔE = -5.1 ± 2.2 kcal/mol, barrier 59.9 ± 2.2 kcal/mol  (addition)

---

C=C1CC(C)CPN1
1. CC1=[NH+][P-]CC(C)C1; ΔE = 15.3 ± 0.6 kcal/mol, barrier 62.3 ± 2.1 kcal/mol  ([1,4] hydrogen shift)
2. CC1=NPCC(C)C1; ΔE = -2.1 ± 0.6 kcal/mol, barrier 62.6 ± 0.6 kcal/mol  ([1,3] hydrogen shift)
3. C=CCPNC(=C)C; ΔE = 22.9 ± 0.6 kcal/mol, barrier 64.2 ± 0.6 kcal/mol
4. CC(=N)CC(C)C=P; ΔE = 23.2 ± 0.6 kcal/mol, barrier 67.0 ± 0.6 kcal/mol
5. C=C1[CH-]C(C)CP[NH2+]1; ΔE = 67.1 ± 0.6 kcal/mol, barrier 82.1 ± 0.6 kcal/mol  (hydrogen shift)
6. C=C(CC(C)C)N=P; ΔE = 26.7 ± 0.6 kcal/mol, barrier 97.2 ± 0.6 kcal/mol
7. C=PNC(=C)CCC; ΔE = 17.7 ± 0.6 kcal/mol, barrier 102.0 ± 0.6 kcal/mol

---

CN(N)C#C[C@H](F)[C@H]1C=CO1
1. CN(N)C#CC(F)/C=C/C=O; ΔE = -26.2 ± 0.8 kcal/mol, barrier 26.5 ± 0.8 kcal/mol  (ring opening)
2. CN(N)C#CC(F)/C=C\C=O; ΔE = -23.1 ± 0.8 kcal/mol, barrier 29.6 ± 0.8 kcal/mol  (ring opening)
3. C#C.CN(N)C#CC(F)C=O; ΔE = 18.6 ± 0.8 kcal/mol, barrier 76.0 ± 0.8 kcal/mol  (retro-[2+2] cycloaddition)

---

CC(=O)NCC(=O)CP(=O)(O)O
1. C/C(O)=N/CC(=O)CP(=O)(O)O; ΔE = 11.6 ± 0.8 kcal/mol, barrier 31.4 ± 0.8 kcal/mol
2. CC(=O)NC/C(O)=C/P(=O)(O)O; ΔE = 4.8 ± 0.8 kcal/mol, barrier 50.1 ± 0.8 kcal/mol
3. CC(=O)N1CC(=O)CP1(O)(O)O; ΔE = 26.4 ± 0.8 kcal/mol, barrier 51.0 ± 0.8 kcal/mol
4. CC1=NCC(O)(CP(=O)(O)O)O1; ΔE = 9.5 ± 0.8 kcal/mol, barrier 51.4 ± 0.8 kcal/mol
5. CC(=O)NCC(=O)C=P(O)(O)O; ΔE = 33.5 ± 0.8 kcal/mol, barrier 61.7 ± 0.8 kcal/mol  ([1,3] hydrogen shift)
6. C.O=C=NCC(=O)CP(=O)(O)O; ΔE = 21.7 ± 0.8 kcal/mol, barrier 86.6 ± 0.8 kcal/mol  (loss of methane)

---

CC#CCC(N)CC
1. C=C=CC.CCC=N; ΔE = 22.6 ± 0.6 kcal/mol, barrier 54.0 ± 0.6 kcal/mol
2. CC#CC/C=C/C.N; ΔE = 16.7 ± 0.6 kcal/mol, barrier 76.2 ± 0.6 kcal/mol  (loss of ammonia)
3. CC#CC/C=C\C.N; ΔE = 18.0 ± 0.6 kcal/mol, barrier 76.5 ± 0.6 kcal/mol  (loss of ammonia)
4. C/C=C1\CC(CC)N1; ΔE = -5.2 ± 0.6 kcal/mol, barrier 79.7 ± 0.6 kcal/mol
5. CCC1CC=C(C)N1; ΔE = -26.1 ± 0.6 kcal/mol, barrier 81.2 ± 0.6 kcal/mol
6. CC#CC.CCC=N; ΔE = 18.6 ± 0.6 kcal/mol, barrier 100.6 ± 0.6 kcal/mol

---

CC(C)CC(=O)Cc1ccccc1
1. CC(C)CC1=C[C@H]2C=CC=C[C@@H]2O1; ΔE = 42.6 ± 0.5 kcal/mol, barrier 93.1 ± 2.1 kcal/mol

---

CCC1(F)CS1.O=C(CO)NO
1. CCC(F)(CSC(=O)CO)NO; ΔE = -19.5 ± 0.8 kcal/mol, barrier 40.8 ± 0.8 kcal/mol
2. CCC(C)(F)[S-].O=C(C=[OH+])NO; ΔE = 33.6 ± 2.2 kcal/mol, barrier 58.7 ± 2.2 kcal/mol

---

CCSC(N)(F)ON
1. CCSC(=N)ON.F; ΔE = 7.7 ± 0.6 kcal/mol, barrier 33.2 ± 0.6 kcal/mol  (loss of hydrogen fluoride)
2. CCSC(=N)F.NO; ΔE = 14.5 ± 0.6 kcal/mol, barrier 58.0 ± 0.6 kcal/mol

---

O=C(CCc1ccccc1)CO[N+](=O)[O-]
1. O=CC(=O)CCc1ccccc1.O=NO; ΔE = -17.5 ± 1.1 kcal/mol, barrier 44.5 ± 1.1 kcal/mol

---

C=C[C@H](F)[C@H]1C=CO1
1. C=CC(F)/C=C/C=O; ΔE = -25.9 ± 0.6 kcal/mol, barrier 27.0 ± 0.6 kcal/mol  (ring opening)
2. C=CC(F)/C=C\C=O; ΔE = -24.0 ± 0.6 kcal/mol, barrier 28.4 ± 0.6 kcal/mol  (ring opening)
3. C#C.C=CC(F)C=O; ΔE = 18.3 ± 0.6 kcal/mol, barrier 76.5 ± 0.6 kcal/mol  (retro-[2+2] cycloaddition)
4. C1=COC1.C=C=CF; ΔE = 43.8 ± 0.6 kcal/mol, barrier 81.2 ± 0.6 kcal/mol